Calculated reaction path (gas phase, no zero-point energy; machine-learned potential, ±2 kJ/mol)

C=C1CCN=C1CN → C=C1CCN/C1=C/N ([1,3] hydrogen shift)

Reactant (Å):
C 0.598 1.148 -1.551
C 0.638 0.142 -0.674
C 1.486 -1.106 -0.710
C 1.233 -1.722 0.678
N 0.137 -0.970 1.302
C -0.156 0.037 0.563
C -1.205 1.021 0.980
N -2.309 1.032 0.020
H 1.237 1.162 -2.422
H -0.098 1.964 -1.420
H 2.536 -0.888 -0.893
H 1.140 -1.771 -1.501
H 0.961 -2.775 0.637
H 2.103 -1.640 1.332
H -0.762 2.019 0.990
H -1.497 0.770 2.003
H -2.786 0.140 0.042
H -2.990 1.731 0.287

Transition state (Å), 286 kJ/mol above it:
C 0.384 0.774 -1.981
C 0.472 -0.031 -0.918
C 1.427 -1.185 -0.676
C 1.290 -1.476 0.832
N -0.063 -0.958 1.131
C -0.331 0.039 0.296
C -1.218 0.930 0.975
N -2.190 1.674 0.225
H 1.051 0.664 -2.824
H -0.370 1.547 -2.013
H 2.448 -0.952 -0.974
H 1.098 -2.055 -1.245
H 1.360 -2.532 1.079
H 2.036 -0.929 1.412
H -0.687 1.521 1.715
H -0.928 -0.322 1.896
H -2.994 1.106 -0.001
H -2.520 2.477 0.737

Product (Å), at 25 kJ/mol:
C 0.287 0.780 -1.829
C 0.290 -0.037 -0.765
C 1.097 -1.311 -0.661
C 1.383 -1.379 0.835
N 0.128 -0.886 1.405
C -0.369 0.131 0.532
C -1.335 0.995 0.887
N -1.899 1.976 0.052
H 0.864 0.524 -2.705
H -0.225 1.729 -1.837
H 1.993 -1.295 -1.277
H 0.480 -2.163 -0.951
H 1.595 -2.386 1.187
H 2.235 -0.732 1.077
H -1.709 0.987 1.902
H 0.211 -0.582 2.364
H -1.949 1.688 -0.915
H -2.813 2.255 0.367

Bond lengths, start to saddle to product (Å; atoms in order): C7–H16 1.09, 1.58, 2.66; N5–H16 2.49, 1.32, 1.01